Isomers by computed energy, kJ/mol (gas phase, no zero-point energy; best shapes found; from a machine-learned potential, ±3 kJ/mol)

| isomer | energy |
|---|---|
| COC1=C[C@@H](F)C[C@@H]1N | 0 |
| CO[C@@]12C[C@@H](F)C[C@@H]1N2 | 61 |
| CO/C(C=N)=C/C(C)F | 64 |